Calculated reaction path (gas phase, electronic energies; ±2 kJ/mol)

CC(=[N+]=[N-])S(C)=O → C[C]S(C)=O.N#N (dissociation)

13
reactant, positions in Å
C -0.49 -0.41 -0.19
C -0.96 -1.53 -1.07
N -1.32 0.53 0.17
N -1.99 1.36 0.56
S 1.24 -0.04 -0.10
C 1.17 1.09 1.30
O 1.67 0.77 -1.26
H -0.88 -1.29 -2.13
H -1.99 -1.79 -0.84
H -0.35 -2.41 -0.87
H 0.62 1.98 1.01
H 0.72 0.59 2.16
H 2.20 1.35 1.51

13
transition state, 90 kJ/mol above the reactant
C -0.44 -0.75 0.14
C -0.87 -1.52 -1.07
N -1.51 0.69 0.09
N -2.08 1.53 0.54
S 1.15 -0.13 -0.02
C 1.17 1.09 1.29
O 1.53 0.58 -1.27
H -0.67 -1.03 -2.03
H -1.92 -1.80 -1.00
H -0.29 -2.45 -1.04
H 0.60 1.96 0.97
H 0.77 0.65 2.20
H 2.21 1.38 1.43

13
product, -3 kJ/mol relative to the reactant
C -0.11 -1.08 0.30
C -0.59 -1.95 -0.82
N -2.26 1.68 -1.59
N -1.77 2.25 -0.79
S 0.73 0.21 0.09
C 1.08 1.04 1.62
O 1.29 1.03 -1.00
H -0.31 -1.63 -1.82
H -1.68 -2.02 -0.76
H -0.21 -2.96 -0.66
H 0.61 2.02 1.56
H 0.69 0.45 2.43
H 2.16 1.17 1.68

Bond lengths, start to saddle to product (Å; atoms in order): C1–N3 1.30, 1.80, 3.99


CC1C=CCC(N)=C1 → CC1C=CCC(=N)C1 ([1,3] hydrogen shift)

19
reactant, positions in Å
C -0.12 0.83 -2.27
C -0.57 -0.13 -1.16
C 0.44 -1.21 -0.96
C 1.05 -1.46 0.20
C 0.79 -0.68 1.45
C -0.24 0.39 1.27
N -0.43 1.17 2.42
C -0.86 0.61 0.11
H 0.80 1.34 -1.98
H 0.07 0.29 -3.20
H -0.88 1.58 -2.46
H -1.50 -0.60 -1.51
H 0.69 -1.81 -1.83
H 1.79 -2.26 0.26
H 0.48 -1.36 2.25
H 1.72 -0.22 1.81
H -0.43 0.64 3.27
H -1.26 1.75 2.37
H -1.60 1.41 0.05

19
transition state, 279 kJ/mol above the reactant
C -0.06 1.02 -2.07
C -0.62 -0.04 -1.11
C 0.39 -1.15 -0.95
C 0.97 -1.53 0.18
C 0.73 -0.89 1.52
C -0.14 0.31 1.35
N -0.22 1.36 2.13
C -1.00 0.55 0.23
H 0.82 1.49 -1.64
H 0.22 0.58 -3.03
H -0.81 1.80 -2.25
H -1.50 -0.47 -1.59
H 0.66 -1.68 -1.86
H 1.69 -2.34 0.17
H 0.23 -1.59 2.20
H 1.67 -0.62 2.00
H -0.04 1.26 3.13
H -0.96 1.79 1.13
H -2.04 0.44 0.51

19
product, -5 kJ/mol relative to the reactant
C 0.15 1.19 -1.73
C -0.61 0.02 -1.09
C 0.28 -1.17 -0.94
C 0.79 -1.58 0.23
C 0.53 -0.87 1.53
C -0.16 0.45 1.32
N 0.11 1.54 1.92
C -1.22 0.42 0.26
H 0.93 1.54 -1.07
H 0.61 0.88 -2.67
H -0.53 2.02 -1.93
H -1.43 -0.25 -1.76
H 0.54 -1.71 -1.84
H 1.43 -2.45 0.26
H -0.11 -1.50 2.17
H 1.46 -0.72 2.08
H 0.87 1.39 2.59
H -1.70 1.40 0.20
H -1.97 -0.32 0.54

Bond lengths, start to saddle to product (Å; atoms in order): N7–H18 1.01, 1.31, 2.50; C8–H18 2.56, 1.54, 1.09